Computed reactions and their energies (electronic energies, gas phase; reactants and products apart; closed-shell steps only; ±0.6 kcal/mol)

Reactions of C#N.C/C=C\C
- C=CC(C)C=N: ΔE -7.4 kcal/mol  (addition)
- C=CC(C)N=C: ΔE -1.0 kcal/mol  (addition)
- [C-]#[N+]C(C)CC: ΔE -10.2 kcal/mol  (addition)
- C[C@H]1C=N[C@H]1C: ΔE -1.0 kcal/mol  ([2+2] cycloaddition)
- CC1C=NCC1: ΔE -23.2 kcal/mol

* * *

Reactions of C/C=C/c1ccccc1
- C[C@H]1C=C2C=CC=C[C@@H]21: ΔE 44.9 kcal/mol  (ring closure (ring of 4))
- C=C/C=C1/C=CC=CC1: ΔE 29.5 kcal/mol  ([1,5] hydrogen shift)

* * *

Reactions of C=C(C)N1OC=C1F
- C=C(C)/N=C(\F)C=O: ΔE -68.1 kcal/mol  (ring opening)
- C=C(C)/N=C(/F)C=O: ΔE -65.9 kcal/mol  (ring opening)
- C#CC.FC1=NOC1: ΔE 19.6 kcal/mol

* * *

Reactions of C/C(=C\B(O)O)C(C)C
- C=C(C)C(C)C.O=BO: ΔE 27.6 kcal/mol
- C[C@H]1[C@@H](B(O)O)C1(C)C: ΔE 6.3 kcal/mol
- CC(C)[C@H](C)[C@@H]1OB1O: ΔE 35.9 kcal/mol
- CC(C)[C@H]1C[C@@H]1B(O)O: ΔE 8.5 kcal/mol
- C[C@H]1C[C@@]1(C)CB(O)O: ΔE 9.5 kcal/mol